Computed reactions, easiest found (electronic energies, gas phase; reactants and products apart; closed-shell steps only; machine-learned potential)

reaction, barrier, reaction energy (kcal/mol)
C=C(C(=N)N)[C@@H](C)[C@H](C)CC>>C=C(C#N)[C@@H](C)[C@H](C)CC.N,67.5 ± 0.8,+8.9 ± 0.8
C=C(O)[C@@H](C)[C@@H](N)CC>>CC[C@H](N)[C@H](C)C(C)=O,61.3 ± 0.6,-7.5 ± 0.6
C=C(O)[C@@H](C)[C@@H](N)CC>>C/C=C(/C)O.C/C=C\N,63.4 ± 0.7,+22.8 ± 0.6
C=C(O)[C@@H](C)[C@@H](N)CC>>CC[C@@H]1N[C@@](C)(O)[C@H]1C,72.1 ± 0.6,+4.6 ± 0.6
C=C(O)[C@@H](C)[C@@H](N)CC>>C#C[C@@H](C)[C@@H](N)CC.O,81.6 ± 0.6,+33.1 ± 0.6
C=C(O)[C@@H](C)[C@@H](N)CC>>C=C=C(C)C(N)CC.O,94.3 ± 0.6,+31.5 ± 0.6
C=C(O)[C@@H](C)[C@@H](N)CC>>C=C=O.CCC(N)CC,95.2 ± 0.7,+21.9 ± 0.6
C=C(O)[C@@H](C)[C@@H](N)CC>>C=C(O)C(C)C=N.CC,108.3 ± 0.6,+22.4 ± 0.6
C=C(Cl)[C-]1C2O[S+]12.O=CC(P)C=O>>O=C[C@@H](P)[C@@H]1CC(Cl)=C2SO[C@H]2O1,24.6 ± 0.9,-23.9 ± 0.9
C=C(Cl)[C-]1C2O[S+]12.O=CC(P)C=O>>O=CC(C=O)PC/C(Cl)=C1\COS1,36.8 ± 2.2,-23.4 ± 0.9
C=C(Cl)[C-]1C2O[S+]12.O=CC(P)C=O>>C=C(Cl)[C-]1CO[S+]1O/C=C(/P)C=O,40.5 ± 1.0,+9.6 ± 0.9
C=C(Cl)[C-]1C2O[S+]12.O=CC(P)C=O>>C[C@@](Cl)(C(=O)[C@@H](P)C=O)[C-]1C2O[S+]12,57.4 ± 0.9,-25.6 ± 0.9